Hydrogen shift: 6 computed examples (gas phase, no zero-point energy; closed-shell steps only; from a machine-learned potential, ±0.7 kcal/mol)

(barrier, reaction energy; kcal/mol)
COC1C=NC=CS1 | CO[C-]1C=NCC=[S+]1 | 48.5 | +31.1
O=Cc1ccnc(CC(=O)O)n1 | O=CC1=CC=N/C(=C/C(=O)O)N1 | 64.2 | +8.2
Oc1ccnc(O)n1 | O=C1CC=NC(O)=N1 | 73.1 | +21.6
CC1=C(F)[C@@H]2C[C@H]1O2 | CC1=C(F)[C@@H]2[CH-][C@H]1[OH+]2 | 78.8 | +77.7
Nc1ccnc(OC(F)(F)F)n1 | N=C1CC=NC(OC(F)(F)F)=N1 | 80.8 | +30.0
C#CCc1ccnc(S(C)(=O)=O)n1 | C#C/C=C1\CC=NC(S(C)(=O)=O)=N1 | 98.2 | +23.6